Calculated reactions, lowest barriers found (gas phase, electronic energies; products apart; closed-shell steps only)

COC(=S)COC(F)(F)F
  CSC(=O)COC(F)(F)F   activation energy 49.9 ± 0.7 kcal/mol, ΔE -14.6 ± 0.7 kcal/mol
  COC1=COC(F)(F)S1.F   activation energy 81.1 ± 0.7 kcal/mol, ΔE +26.3 ± 0.7 kcal/mol
  C=O.FC(F)(F)OCC=S   activation energy 81.3 ± 0.7 kcal/mol, ΔE +27.2 ± 0.7 kcal/mol
  C=O.FC(F)(F)OC[C]S   activation energy 88.0 ± 0.7 kcal/mol, ΔE +68.3 ± 0.7 kcal/mol
CC(=O)CCC(=S)OCc1ccc(Cl)cc1
  CC(=O)CC[C@]12OCC3=C[C@H]1C(Cl)=C[C@@H]3S2   activation energy 79.0 ± 1.2 kcal/mol, ΔE +75.3 ± 1.2 kcal/mol
C#CCOC(=S)CC=C
  C=C=CSC(=O)CC=C   activation energy 33.9 ± 0.6 kcal/mol, ΔE -15.7 ± 0.6 kcal/mol
  C#CCOC1C=CCS1   activation energy 60.2 ± 0.6 kcal/mol, ΔE -4.5 ± 0.6 kcal/mol
  C#C/C=[O+]\C([S-])CC=C   activation energy 73.6 ± 0.6 kcal/mol, ΔE +55.4 ± 2.1 kcal/mol
  S=C1C[C@@]23C[C@]2(CO1)C3   activation energy 78.6 ± 0.7 kcal/mol, ΔE -9.0 ± 0.6 kcal/mol
OCC(=S)OCC(F)F
  O=C(CO)SCC(F)F   activation energy 51.7 ± 0.6 kcal/mol, ΔE -13.5 ± 0.6 kcal/mol
  FC(F)COC1(S)CO1   activation energy 56.8 ± 0.6 kcal/mol, ΔE +25.1 ± 0.6 kcal/mol
  C=C(F)F.O=C(S)CO   activation energy 61.2 ± 0.6 kcal/mol, ΔE +15.7 ± 0.6 kcal/mol
  O/C=C(/S)OCC(F)F   activation energy 62.5 ± 0.6 kcal/mol, ΔE +11.9 ± 0.6 kcal/mol
  F.OCC(=S)O/C=C/F   activation energy 77.0 ± 0.6 kcal/mol, ΔE +24.7 ± 0.6 kcal/mol
  OCC(=S)OC(F)CF   activation energy 88.0 ± 0.6 kcal/mol, ΔE +11.1 ± 0.6 kcal/mol
OCC(=S)OCc1cccs1
  C=C1SC=CC1SC(=O)CO   activation energy 34.9 ± 0.8 kcal/mol, ΔE +6.8 ± 0.8 kcal/mol
  O/C=C1/OCC2(CC=CS2)S1   activation energy 54.6 ± 0.8 kcal/mol, ΔE +18.8 ± 0.8 kcal/mol
  SC1(OCc2cccs2)CO1   activation energy 61.0 ± 0.8 kcal/mol, ΔE +26.4 ± 0.8 kcal/mol
  O=Cc1cccs1.OCC=S   activation energy 62.6 ± 0.8 kcal/mol, ΔE +17.8 ± 0.8 kcal/mol
  OC[C@]1(S)OC=C2SC=C[C@H]21   activation energy 64.1 ± 0.8 kcal/mol, ΔE +22.4 ± 0.8 kcal/mol
  OC=C=S.OCc1cccs1   activation energy 79.3 ± 0.8 kcal/mol, ΔE +41.4 ± 0.8 kcal/mol
C#CCC(=S)OCc1ccc(F)cc1
  Fc1ccc(COc2cccs2)cc1   activation energy 55.5 ± 1.0 kcal/mol, ΔE -34.6 ± 1.0 kcal/mol
  C#C/C=C(/S)OCc1ccc(F)cc1   activation energy 58.9 ± 1.0 kcal/mol, ΔE +12.3 ± 1.0 kcal/mol
  Fc1ccc(COC2C=C=CS2)cc1   activation energy 64.6 ± 1.0 kcal/mol, ΔE +39.3 ± 1.0 kcal/mol